Computed activation energies (electronic energies, gas phase; relative to separate molecules; ±0.8 kcal/mol)

reactant: C/C(C=[S:1])=[CH:2]\N.F[C:4](C1NO1)=[O:3]
product: CC1=C[S:1][C@:4](F)([C@H]2NO2)[O:3][C@@H:2]1N
bonds: formed S1–C4, C2–O3
barrier: 5.8 kcal/mol

reactant: C/C(C=[S:1])=C\N.O=C(F)C1[NH:2][O:3]1
product: C/C(C=[NH2+])=C/[S:1][NH:2]C(C(=O)F)[O-:3]
bonds: broken N2–O3; formed S1–N2
barrier: 9.0 kcal/mol

reactant: C/C(C=S)=C\[NH2:1].F[C:3](C1NO1)=[O:2]
product: C/C(C=S)=C\[NH:1][C@:3](F)([C@H]1NO1)[OH:2]
bonds: broken N1–H4; formed N1–C3, H4–O2
barrier: 43.7 kcal/mol

reactant: F[C:4](C1NO1)=[O:3].N/[CH:2]=C(/C=S)[CH3:1]
product: N[C@H:2](C(C=S)=[CH2:1])[C@:4](F)([C@H]1NO1)[OH:3]
bonds: broken C1–H5; formed C2–C4, H5–O3
barrier: 45.9 kcal/mol

reactant: C/C([CH:1]=S)=[CH:2]\N.F[C:4](C1NO1)=[O:3]
product: CC(=[C:1]=S)[C@@H:2](N)[O:3][C@@H:4](F)[C@H]1NO1
bonds: broken C1–H5; formed C2–O3, H5–C4
barrier: 48.3 kcal/mol

reactant: C=C(O)[C@H](C)[C@:1](CC)([Cl:2])[NH:3]F
product: C=C(O)C(C)/[C:1](CC)=[N:3]/F.[ClH:2]
bonds: broken C1–Cl2, N3–H4; formed Cl2–H4
barrier: 28.1 kcal/mol

reactant: CC[C@:3](Cl)([C@@H:2](C)C(O)=[CH2:1])[NH:4]F
product: C/[CH:2]=C(\O)[CH3:1].CC/[C:3](Cl)=[N:4]/F
bonds: broken C2–C3, N4–H5; formed C1–H5
barrier: 45.6 kcal/mol

reactant: C=C(O)[C@H](C)[C@@:1](Cl)([CH2:2]C)[NH:3][F:4]
product: C=C(O)C(C)/[C:1](Cl)=[NH+:3]/[CH2:2]C.[F-:4]
bonds: broken C1–C2, N3–F4; formed C2–N3
barrier: 52.4 kcal/mol

reactant: C=C(O)[C@H:1](C)[C@@:2](Cl)(CC)[NH:3][F:4]
product: C=C(O)[C@H:1](C)[NH:3][C@@:2](Cl)(CC)[F:4]
bonds: broken C1–C2, N3–F4; formed C1–N3, C2–F4
barrier: 60.9 kcal/mol

reactant: CC[C@@](Cl)(NF)[C@@H](C)C(=[CH2:1])[OH:2]
product: CC[C@@](Cl)(NF)[C@@H](C)C([CH3:1])=[O:2]
bonds: broken O2–H3; formed C1–H3
barrier: 63.0 kcal/mol

reactant: C=C1[O:3][PH:4]1.N[C@@H]1[C:1](=O)[C@H:2]1Br
product: C=C1[O:3][C:1](=O)[C@@H](N)[C@H:2](Br)[PH:4]1
bonds: broken C1–C2, O3–P4; formed C1–O3, C2–P4
barrier: 30.4 kcal/mol

reactant: N[C@@H:1]1C(=[O:2])[C@H]1Br.O1P[C:4]1=[CH2:3]
product: N[C:1]1=C([O:2][C@:4]2([CH3:3])OP2)[C@H]1Br
bonds: broken C1–H5; formed O2–C4, H5–C3
barrier: 33.9 kcal/mol